Loss of hydrogen cyanide, calculated barrier (gas phase, electronic energies; closed-shell steps only; from a machine-learned potential, ±2 kJ/mol)

(barrier; kJ/mol)
CS(=O)C#N | C#N.C=S=O | 296
C=NSC(=C)CC | C#N.CCC(C)=S | 148
C[C@H]1OC(=N)[Si@H]1C=N | C#N.CC1OC(N)=[SiH]1 | 216
C=NN(C)CF | C#N.CNCF | 269
C=NC(C)C(=C)NC | C#N.C/C=C(/C)NC | 202
C=NC(C)C(=C)NC | C#N.C/C=C(\C)NC | 207